Lowest calculated barriers found (electronic energies, gas phase; reactants and products apart; closed-shell steps only; from a machine-learned potential)

FC[C@H]1CCS[C@@H]1S
* FCC(C=S)CCS, Ea = 41.4 ± 0.6 kcal/mol, energy change 19.0 ± 0.6 kcal/mol
* FCC1[CH-][S+]=CC1.S, Ea = 64.2 ± 2.1 kcal/mol, energy change 55.6 ± 0.6 kcal/mol  (loss of hydrogen sulfide)
* C=C1CCSC1S.F, Ea = 66.7 ± 0.6 kcal/mol, energy change 12.4 ± 0.6 kcal/mol  (loss of hydrogen fluoride)
* FCC1CCSC1=S.[H][H], Ea = 80.2 ± 0.6 kcal/mol, energy change 23.0 ± 0.6 kcal/mol  (loss of hydrogen)
* F[C@H]1CCCS[C@@H]1S, Ea = 94.0 ± 0.6 kcal/mol, energy change -3.0 ± 0.6 kcal/mol

CS[Si@H]1CN[C@H](N=O)C1
* C=N.CS[SiH]1CC=NO1, Ea = 19.0 ± 0.7 kcal/mol, energy change -18.6 ± 0.6 kcal/mol
* CS[SiH]1CC=NC1.N=O, Ea = 46.5 ± 2.2 kcal/mol, energy change 22.7 ± 2.1 kcal/mol
* CS[SiH]1CN/C(=N/O)C1, Ea = 62.4 ± 0.7 kcal/mol, energy change -23.0 ± 0.6 kcal/mol  ([1,3] hydrogen shift)

CBC(C)CO.CC12O[S+]1[C-]2CF
* CB[C@H](C)CO[C@@]1(C)OS[C@@H]1CF, Ea = 44.8 ± 0.9 kcal/mol, energy change -21.5 ± 0.9 kcal/mol

C=C(O)C(C)(O)C=C=O
* CC1(O)CC(=O)CC1=O, Ea = 40.6 ± 0.4 kcal/mol, energy change -32.2 ± 0.4 kcal/mol
* C=C1OC(=O)CC1(C)O, Ea = 41.0 ± 0.4 kcal/mol, energy change -30.1 ± 0.4 kcal/mol
* C#CO.C=C(O)C(C)=O, Ea = 46.3 ± 0.4 kcal/mol, energy change 37.5 ± 0.4 kcal/mol
* C=C1OC(O)=CC1(C)O, Ea = 47.8 ± 0.4 kcal/mol, energy change -8.0 ± 0.4 kcal/mol
* C#COC/C(O)=C(\C)O, Ea = 53.1 ± 0.4 kcal/mol, energy change 37.6 ± 0.4 kcal/mol  ([3,3] sigmatropic shift)
* C=C(O)C(C)=O.C=C=O, Ea = 53.6 ± 0.4 kcal/mol, energy change 3.9 ± 0.4 kcal/mol  (loss of ketene)

CCCCC1=CCCC1Cl
* CCCCC1=CCC=C1.Cl, Ea = 40.7 ± 0.7 kcal/mol, energy change 16.4 ± 0.7 kcal/mol  (loss of hydrogen chloride)
* CCCCC1=CCC(Cl)C1, Ea = 68.6 ± 0.8 kcal/mol, energy change 0.9 ± 0.7 kcal/mol
* C=CC(CCCC)C(=C)Cl, Ea = 94.4 ± 0.7 kcal/mol, energy change 22.4 ± 0.7 kcal/mol
* C=C/C(CCCC)=C(\C)Cl, Ea = 94.7 ± 0.7 kcal/mol, energy change 16.2 ± 0.7 kcal/mol
* CCCC=C=CCCCCl, Ea = 117.5 ± 0.7 kcal/mol, energy change 31.6 ± 0.7 kcal/mol

FCCCC(Br)C(F)(F)F
* C=CCC(Br)C(F)(F)F.F, Ea = 64.0 ± 0.7 kcal/mol, energy change 13.8 ± 0.7 kcal/mol  (loss of hydrogen fluoride)
* Br.FCC/C=C/C(F)(F)F, Ea = 65.3 ± 0.7 kcal/mol, energy change 19.3 ± 0.7 kcal/mol  (loss of hydrogen bromide)
* Br.FCC/C=C\C(F)(F)F, Ea = 65.4 ± 0.7 kcal/mol, energy change 21.1 ± 0.7 kcal/mol  (loss of hydrogen bromide)
* FCCCC(F)C(F)(F)Br, Ea = 71.2 ± 0.7 kcal/mol, energy change 14.0 ± 0.7 kcal/mol
* F.FCCCC(Br)=C(F)F, Ea = 77.9 ± 0.7 kcal/mol, energy change 31.5 ± 0.7 kcal/mol  (loss of hydrogen fluoride)
* FCCC(CBr)C(F)(F)F, Ea = 84.8 ± 0.7 kcal/mol, energy change -0.9 ± 0.7 kcal/mol